Isomers by computed energy, kJ/mol (gas phase, electronic energies; best shapes found)

isomer,energy
C#CC/C=C\C=[OH+],0
O/C=C\[C@H]1[C@@H]2[CH+][C@H]12,17 ± 2
C#C[C@H]1C[C@@H]1C=[OH+],27 ± 1
C#CCC1C=C[OH+]1,127 ± 1
[OH+]=C[C@H]1C=C2C[C@H]21,220 ± 3

isomer,energy
C/C=C1\C[C@H]2C(=O)C[C@H]2N1C,0
C/C=C1\C[C@@]2(C=O)C[C@H]2N1C,29 ± 3
CC/C(CC1C=CC1=O)=N\C,70 ± 3

isomer,energy
NPCc1cccs1,0
NP1CC12C=CCS2,82 ± 2
NP1CC12CC=CS2,83 ± 2

isomer,energy
N=C=CC1([SiH3])CC1,0
CCC([SiH3])=C=C=N,21 ± 2
NC#CC1([SiH3])CC1,44 ± 2
N[C]C1[SiH2]C12CC2,155 ± 2
[SiH3][NH2+]C#C[C-]1CC1,267 ± 2